Calculated reactions, lowest barriers found (gas phase, no zero-point energy; products apart; from a machine-learned potential, ±0.7 kcal/mol)

CC(=O)OC1=CC(C(F)(F)F)C1
  C=C(/C=C/C(F)(F)F)OC(C)=O   Ea = 39.3 kcal/mol, ΔE -4.1 kcal/mol
  C=C(O)OC1=CC(C(F)(F)F)C1   Ea = 76.0 kcal/mol, ΔE 26.7 kcal/mol


CCC(C)(C)C(=O)CC=N
  C#N.C=C(O)C(C)(C)CC   Ea = 41.1 kcal/mol, ΔE 18.8 kcal/mol
  CCC(C)(C)/C(O)=C/C=N   Ea = 63.3 kcal/mol, ΔE -3.2 kcal/mol
  C=C=N.CCC(C)(C)C=O   Ea = 86.8 kcal/mol, ΔE 33.0 kcal/mol
  CC[C@@]1(C)C[C@@H](N)CC1=O   Ea = 87.8 kcal/mol, ΔE -13.3 kcal/mol
  C#N.CCC(C)(C)C(C)=O   Ea = 94.7 kcal/mol, ΔE 7.8 kcal/mol
  CCC(C)C.O=C1CC=N1   Ea = 95.1 kcal/mol, ΔE 29.4 kcal/mol


SC1=C[C@@H]([C@@H]2CO2)C1
  C=C(S)/C=C/C1CO1   Ea = 33.3 kcal/mol, ΔE -9.1 kcal/mol
  C=C(S)/C=C\C1CO1   Ea = 35.6 kcal/mol, ΔE -5.9 kcal/mol
  S=C1CC(C2CO2)C1   Ea = 50.5 kcal/mol, ΔE -6.7 kcal/mol
  OC/C=C1\C=C(S)C1   Ea = 64.1 kcal/mol, ΔE -12.9 kcal/mol
  C[C@@H](C=C=S)[C@@H]1CO1   Ea = 67.3 kcal/mol, ΔE -6.0 kcal/mol